Lowest calculated barriers found (electronic energies, gas phase; products apart; ±3 kJ/mol)

# C/C(F)=C(/NO)C(O)=S

| product | reaction energy (kJ/mol) | barrier (kJ/mol) | kind |
|---|---|---|---|
| C=C(F)/C(NO)=C(/O)S | 55 | 145 | [1,5] hydrogen shift |
| CC(F)/C(=[NH+]\O)C(=O)[S-] | 21 | 154 | [1,4] hydrogen shift |
| CC(O)(F)C(=N)C(O)=S | -192 | 196 | [1,3] shift of a group |
| C=C(F)C(=N)C(O)=S.O | -99 | 245 | loss of water |